Computed reactions and their energies (gas phase, electronic energies; products apart)

Start: C=C(C=S)C(=S)NCC
- C=C(C=S)/C(S)=N\CC: reaction energy 66 ± 3 kJ/mol  ([1,3] hydrogen shift)
- C/C=[NH+]\C([S-])=C(/C)C=S: reaction energy 91 ± 3 kJ/mol  ([1,5] hydrogen shift)
- C/C=[NH+]/C([S-])=C(/C)C=S: reaction energy 28 ± 3 kJ/mol  ([1,5] hydrogen shift)
- C=C=CS.CCN=C=S: reaction energy 142 ± 3 kJ/mol
- C=C.C=C(C=S)C(=N)S: reaction energy 158 ± 3 kJ/mol  (loss of ethylene)
- CC/N=C1\SC1(C)C=S: reaction energy 63 ± 3 kJ/mol
- CC1C/C(=C\S)C(=S)N1: reaction energy -86 ± 3 kJ/mol
- C=CC=S.CCN=C=S: reaction energy 72 ± 3 kJ/mol
- C.C=C(C=S)C1=NCS1: reaction energy 123 ± 3 kJ/mol  (loss of methane)

Start: C=C(S)C(OC)=C(C)C
- C=C(C)/C(OC)=C(\C)S: reaction energy -3 ± 3 kJ/mol  ([1,5] hydrogen shift)
- C=C1SC1(OC)C(C)C: reaction energy 19 ± 3 kJ/mol
- COC1=C(S)CC1(C)C: reaction energy 6 ± 3 kJ/mol  (ring closure (ring of 4))
- COC(C(C)=S)=C(C)C: reaction energy -11 ± 3 kJ/mol  ([1,3] hydrogen shift)
- C=C(C)C(OC)C(=C)S: reaction energy 15 ± 3 kJ/mol
- C=O.CC(C)=C=C(C)S: reaction energy 95 ± 3 kJ/mol  (loss of formaldehyde)
- C=C=C(OC)C(=C)C.S: reaction energy 136 ± 3 kJ/mol  (loss of hydrogen sulfide)
- C#CC(OC)=C(C)C.S: reaction energy 140 ± 3 kJ/mol  (loss of hydrogen sulfide)

Start: CC1=C2C(=O)CC2C1
- C=C(C)C1=CCC1=O: reaction energy -132 ± 1 kJ/mol  (ring opening)
- C=C1CC2CC(O)=C12: reaction energy 64 ± 1 kJ/mol  ([1,5] hydrogen shift)
- C=C[C@]12C[C@H]1CC2=O: reaction energy -91 ± 1 kJ/mol